Loss of acetaldehyde: 12 computed examples (electronic energies, gas phase; products apart; closed-shell steps only)

barrier, reaction energy in kcal/mol
CCOCN=O>>C=NO.CC=O  43.4 ± 0.4  -8.8 ± 0.4
CCON(CN)C(=O)N(C)N>>CC=O.CN(N)/C(O)=N/CN  48.9 ± 0.8  -19.0 ± 0.8
C=C(C)[C@](N)(F)[C@H](C)O>>CC(C)=C(N)F.CC=O  54.7 ± 0.6  20.1 ± 0.6
CCOC(N)(F)C=O>>CC=O.N/C(F)=C\O  60.3 ± 0.6  21.9 ± 0.6
C/C=C1\NC(C)OC1(C)C>>CC1C(=N)C1(C)C.CC=O  67.1 ± 0.7  43.3 ± 0.7
CCO[SiH]1CNC1>>C1NC[SiH2]1.CC=O  70.4 ± 0.5  45.4 ± 0.5
C=CNP(OC)C(C)O>>C=CNPOC.CC=O  78.5 ± 0.6  21.2 ± 0.6
CO/C=C/N(C=O)C(C)=O>>CC=O.CO/C=C/N=C=O  82.9 ± 0.8  22.8 ± 0.7
Cc1cocc1C(C)O>>CC=O.Cc1ccoc1  84.7 ± 0.4  15.0 ± 0.4
CC/C(F)=C(\C)C(C)O>>C/C=C(/F)CC.CC=O  85.4 ± 0.7  14.8 ± 0.6
CC(O)CNC(C)C>>CC=O.CNC(C)C  95.2 ± 0.6  17.8 ± 0.6
C=C(C)[C@](N)(F)[C@H](C)O>>C=C(C)C(N)F.CC=O  99.3 ± 0.6  19.0 ± 0.6